Calculated relative energies of isomers, kcal/mol (gas phase, electronic energies; best shapes found; from a machine-learned potential)

isomer,energy
C=C(C=S)/C=C(/C)OC,0.0
COC(C)=C=C(C)C=S,9.5 ± 0.6
C=C(C#CCCS)OC,17.8 ± 0.6
COC(C)=C=CCC=S,18.1 ± 0.6
C=C(C#CC(C)S)OC,18.4 ± 0.6
COC(C)C#CCC=S,22.0 ± 0.6
COC(C)=C=C1CC1S,33.9 ± 0.6

isomer,energy
C=C=C(N=C)C(N)=O,0.0
C#C/C(N=C)=C(/N)O,11.7 ± 0.6
C#CC1=NCC1(N)O,30.4 ± 0.6

isomer,energy
C/C=C\NC(=S)OC(C)(C)O,0.0
C=C[C@@H]1N[C@@H](OC(C)(C)O)S1,29.3 ± 0.8
C=CC([S-])/[NH+]=C\OC(C)(C)O,46.5 ± 0.8

isomer,energy
C=C(CS)C(=C)C(=S)C=O,0.0
C=C1/C(=C/S)CC1(S)C=O,1.7 ± 0.7
O=CCC1=C(S)C/C1=C\S,2.2 ± 0.7
C=C=C(CS)CC(=S)C=O,11.5 ± 0.7
C=C(C=[SH+])C(=C)/C(S)=C/[O-],25.3 ± 2.1
S[C@@H]1C2=C3CO[C@@H]1[C@@]3(S)C2,70.8 ± 0.7

isomer,energy
C1CNCSC1,0.0
CC1CNCS1,0.1 ± 0.4
C=NCC(C)S,14.3 ± 0.4
C=NCSCC,18.0 ± 0.4
C=CCNCS,20.4 ± 0.4
C[C-]1C[NH2+]CS1,70.4 ± 0.4

isomer,energy
C=C/C=C/C,0.0
C=C/C=C\C,1.1 ± 0.2
CC=C1CC1,20.2 ± 0.2
CC1=CC1C,32.2 ± 0.2